Calculated reactions, lowest barriers found (electronic energies, gas phase; relative to the pair in contact; products in contact)

reaction, reaction energy, barrier (kJ/mol)
C1=C[C@@H]([C@H]2CO2)CC1.C[O-]>>COC[C@@H]([O-])[C@@H]1C=CCC1  -100 ± 2  42 ± 2
C1=C[C@@H]([C@H]2CO2)CC1.C[O-]>>C=C([O-])C1C=CCC1.CO  -166 ± 2  170 ± 9
C1=C[C@@H]([C@H]2CO2)CC1.C[O-]>>CO.[O-]/C=C/C1C=CCC1  -173 ± 2  187 ± 9
C[O-].NC1C=CCC1>>CO.NC1C=C[CH-]C1  22 ± 2  29 ± 2
C1=CC(C2CC2)CC1.C[O-]>>C1=C[C-](C2CC2)CC1.CO  16 ± 2  25 ± 2
C1=CC(C2CC2)CC1.C[O-]>>CO.[CH-]=CC(C=C)C1CC1  172 ± 2  218 ± 2
C1=CC(C2CC2)CC1.C[O-]>>[CH2-][C@@H](COC)[C@H]1C=CCC1  59 ± 9  247 ± 2
C1=CC(C2CC2)CC1.C[O-]>>COCC[CH-]C1C=CCC1  62 ± 9  266 ± 9
CS(=O)(=O)C1C=CCC1.C[O-]>>C=S(=O)([O-])C1C=CCC1.CO  -19 ± 3  9 ± 3